Calculated relative energies of isomers, kJ/mol (gas phase, electronic energies; best shapes found; from a machine-learned potential)

C#CC(=O)CC(=O)c1ccncc1  0
C#C/C(O)=C\C(=O)c1ccncc1  19 ± 4
C=C1C(=O)C1C(=O)c1ccncc1  60 ± 4
C#CC(=C)OC1C=NC=CC1=C=O  217 ± 4

O=C1COC(O)(CF)C1  0
O=C(/C=C(\O)CF)CO  7 ± 3
O=C(CO)CC(=O)CF  24 ± 3
O=C(/C=C(/O)CF)CO  32 ± 3
O=C(CO)C/C(O)=C\F  77 ± 3
O=C1C[C@](O)(CO)[C@H]1F  92 ± 3
O=C(CF)CC1(O)CO1  99 ± 3

C=C1C=CCCCC1C#N  0
C[C@H]1C=C=CCC[C@@H]1C#N  100 ± 3
CC1=C[C@]12CCC[C@@H]2C#N  116 ± 3
C[C@]12C=C1CCC[C@@H]2C#N  136 ± 3
CC12C=C1CCCC2=C=N  244 ± 3

C=CC(F)C#N  0
F/C=C1\CC=N1  107 ± 2
C=CN=C=CF  148 ± 2
FCC1=CC=N1  239 ± 2